Calculated barriers (gas phase, electronic energies; closed-shell steps only; from a machine-learned potential)

Reactions of C=C(C)N(C)OCCl
* CN=C(C)C.O=CCl, Ea = 30.4 ± 0.7 kcal/mol
* C/N=C(/C)CCl.C=O, Ea = 38.5 ± 0.6 kcal/mol  (loss of formaldehyde)
* C/N=C(/C)COCCl, Ea = 43.0 ± 0.6 kcal/mol  ([1,3] shift of a group)
* C=NC(=C)C.OCCl, Ea = 56.2 ± 0.6 kcal/mol


Reactions of CC(C)/C=C(/N)NO
* CC(C)=CC(=N)N.O, Ea = 41.0 ± 2.1 kcal/mol  (loss of water)
* CC(C)C(O)C(=N)N, Ea = 44.4 ± 2.1 kcal/mol  ([1,3] shift of a group)
* CC(C)CC1(N)NO1, Ea = 50.5 ± 0.6 kcal/mol
* C.C/C=C/C(N)=N/O, Ea = 61.8 ± 0.6 kcal/mol  (loss of methane)
* CC(C)C=C=NO.N, Ea = 62.3 ± 0.6 kcal/mol  (loss of ammonia)
* C.C/C=C/C(N)=N\O, Ea = 74.7 ± 0.6 kcal/mol  (loss of methane)


Reactions of O=CC1=C(C=C=S)CC1
* S=C1C=C2CCC2=CO1, Ea = 6.6 ± 0.6 kcal/mol  (ring closure (ring of 6))
* O/C=C1/CCC1=C=C=S, Ea = 23.9 ± 0.6 kcal/mol  ([1,5] hydrogen shift)
* O=CC12CCC1=CC2=S, Ea = 37.1 ± 0.7 kcal/mol  (ring closure (ring of 4))
* S=C1C=C2CC[C@]23O[C@H]13, Ea = 60.1 ± 2.1 kcal/mol
* O=C1C(=S)C=C2CCC12, Ea = 63.2 ± 2.1 kcal/mol
* O=CC1=CC/C1=C\C=S, Ea = 85.1 ± 0.6 kcal/mol  ([1,5] hydrogen shift)